Computed reactions and their energies (gas phase, no zero-point energy; products apart; closed-shell steps only; from a machine-learned potential)

reactant: CC(=[O:1])[CH2:2]Cl
product: C/C([OH:1])=[CH:2]\Cl
bonds: broken C2–H3; formed O1–H3
reaction energy: 43 ± 1 kJ/mol

reactant: C[C:3]([CH2:1][Cl:2])=[O:4]
product: C[C:3]1([Cl:2])[CH2:1][O:4]1
bonds: broken C1–Cl2; formed C1–O4, Cl2–C3
reaction energy: 95 ± 1 kJ/mol

reactant: ClCC([CH3:1])=[O:2]
product: ClCC(=[CH2:1])[OH:2]
bonds: broken C1–H3; formed O2–H3
reaction energy: 42 ± 1 kJ/mol

reactant: C[C:2]([CH2:1]Cl)=[O:3]
product: C[C@@H:2]1[C@@H:1](Cl)[O:3]1
bonds: broken C1–H4; formed C1–O3, C2–H4
reaction energy: 97 ± 1 kJ/mol

reactant: O=[C:2]([CH2:1]Cl)[CH3:3]
product: O=[C:2]=[CH:1]Cl.[CH4:3]
bonds: broken C1–H4, C2–C3; formed C3–H4
reaction energy: 137 ± 1 kJ/mol

reactant: O=[C:2]([CH3:1])[CH2:3]Cl
product: Cl[CH3:3].O=[C:2]=[CH2:1]
bonds: broken C1–H4, C2–C3; formed C3–H4
reaction energy: 109 ± 1 kJ/mol

reactant: N[CH2:1]C(c1ccco1)=[O:2]
product: N/[CH:1]=C(\c1ccco1)[OH:2]
bonds: broken C1–H3; formed O2–H3
reaction energy: 40 ± 3 kJ/mol

reactant: O=C(C[NH2:3])[c:1]1cc[cH:2]o1
product: O=C1C[NH:3][C:1]12C=C[CH2:2]O2
bonds: broken N3–H4; formed C1–N3, C2–H4
reaction energy: 117 ± 3 kJ/mol

reactant: O=C(C[NH2:3])c1c[cH:1][cH:2]o1
product: O=C1C[NH:3][CH:2]2OC1=C[CH2:1]2
bonds: broken N3–H4; formed C1–H4, C2–N3
reaction energy: 159 ± 3 kJ/mol

reactant: CC[C@@:1]1([CH3:2])[C@@H]([SiH3])COC[S:3]1
product: CC[C:1](C([SiH3])COC[SH:3])=[CH2:2]
bonds: broken C1–S3, C2–H4; formed S3–H4
reaction energy: 72 ± 3 kJ/mol

reactant: CC[C@:1]1(C)[C@H]([SiH3])CO[CH2:3][S:2]1
product: CC[C@H:1](C)[C@H]([SiH3])CO[CH:3]=[S:2]
bonds: broken C1–S2, C3–H4; formed C1–H4
reaction energy: 24 ± 3 kJ/mol

reactant: CC[C@:1]1([CH3:2])SCOC[C@@H:3]1[SiH3]
product: CC[C:1](SCOC[CH2:3][SiH3])=[CH2:2]
bonds: broken C1–C3, C2–H4; formed C3–H4
reaction energy: 81 ± 3 kJ/mol